Easiest reactions found, calculated (gas phase, no zero-point energy; products apart)

reaction, reaction energy, barrier (kcal/mol)
N#CC(Cc1ccc(Cl)cc1)C(N)=O -> N#CC(Cc1ccc(Cl)cc1)C(=N)O | 13.9 ± 1.0 | 48.9 ± 1.0
N#CC(Cc1ccc(Cl)cc1)C(N)=O -> C=C(C#N)C(N)=O.Clc1ccccc1 | 24.7 ± 1.0 | 76.4 ± 2.2
N#CC(Cc1ccc(Cl)cc1)C(N)=O -> N#CCCc1ccc(Cl)cc1.N=C=O | 16.4 ± 1.0 | 86.6 ± 1.0